Calculated relative energies of isomers, kcal/mol (gas phase, no zero-point energy; best shapes found; machine-learned potential)

| isomer | energy |
|---|---|
| O=C(O)C1=NCNN=C1 | 0.0 |
| O=CC1=[N+]([O-])CNN=C1 | 50.9 ± 0.6 |
| O=C=C1C=NNCN1O | 65.0 ± 0.6 |
| O=C1C=CN=[NH+]CN1[O-] | 71.3 ± 2.1 |
| C=N/N=C\C(=C=O)NO | 73.0 ± 0.7 |
| O=NCN/N=C\C#CO | 109.4 ± 0.6 |

| isomer | energy |
|---|---|
| CO[C@@H]1CNC[C@H]1S | 0.0 |
| CNC(C=S)COC | 16.1 ± 0.6 |
| COCCNCC=S | 17.2 ± 0.6 |
| COC[C@@H]1NC[C@H]1S | 18.5 ± 0.6 |

| isomer | energy |
|---|---|
| CC(=O)C1=CC(Cl)CC1 | 0.0 |
| C=C(CCl)C(=C)C(C)=O | 19.4 ± 0.6 |
| C=C(C(C)=O)[C@@H]1C[C@@H]1Cl | 28.1 ± 0.6 |
| C=C(O)C(=C)[C@@H]1C[C@@H]1Cl | 39.1 ± 0.6 |
| C/C(O)=C1\C[C@@]12C[C@@H]2Cl | 62.3 ± 0.6 |

| isomer | energy |
|---|---|
| CCc1cnc(F)sc1=O | 0.0 |
| C/C=C1/C=NC(F)(S)C1=O | 19.7 ± 0.7 |
| C/C=C1\C=NC(F)(S)C1=O | 19.8 ± 0.7 |
| CCc1cn[s+]c(F)c1[O-] | 29.7 ± 0.7 |
| CCC1=CN2SC2(F)C1=O | 38.0 ± 0.7 |
| CC/C(C#N)=C(\[O-])C(F)=[SH+] | 54.8 ± 2.1 |
| CCC1=C[N-]C2(F)[S+]3OC132 | 69.2 ± 0.7 |

| isomer | energy |
|---|---|
| O=COCC[SiH2]C#[N+][S-] | 0.0 |
| O=C1/C=N/S[SiH2]CCO1 | 0.2 ± 2.1 |
| O=C1OCC[SiH2]/C1=N\S | 1.8 ± 2.1 |
| OC1=C(N=S)[SiH2]CCO1 | 8.6 ± 2.1 |
| O=C1OCC[SiH2]C1N=S | 14.4 ± 2.1 |
| OC12OCC[SiH2]C1=NS2 | 21.6 ± 2.1 |

| isomer | energy |
|---|---|
| C/C(Cl)=C/CC(N)=O | 0.0 |
| CC1=CCC(N)(Cl)O1 | 11.2 ± 0.6 |
| C/C(O)=C/CC(=N)Cl | 15.9 ± 0.6 |
| CC(=O)[C@@H]1C[C@@]1(N)Cl | 24.1 ± 0.6 |